Easiest reactions found, calculated (gas phase, electronic energies; reactants and products apart; closed-shell steps only; from a machine-learned potential)

{
  "reactant": "CSC#CC1(C(C)=O)CC1",
  "reactions_kj_mol": [
    {
      "product": "CSC#C[C@]12C[C@H]1[C@@]2(C)O",
      "barrier": 297,
      "reaction_energy": 129,
      "error": 3
    },
    {
      "product": "CS/C=C1/[C@H]2C[C@@]12C(C)=O",
      "barrier": 368,
      "reaction_energy": 49,
      "error": 9
    }
  ]
}

---

{
  "reactant": "CC1=CC=CCN1O",
  "reactions_kj_mol": [
    {
      "product": "CC1=NCC(O)C=C1",
      "barrier": 157,
      "reaction_energy": -149,
      "error": 9,
      "type": "[1,5] shift of a group"
    },
    {
      "product": "Cc1ccccn1.O",
      "barrier": 162,
      "reaction_energy": -230,
      "error": 2,
      "type": "loss of water"
    },
    {
      "product": "CC1=NCC=CC1O",
      "barrier": 167,
      "reaction_energy": -142,
      "error": 9,
      "type": "[1,3] shift of a group"
    },
    {
      "product": "CC1C=CC=CN1O",
      "barrier": 204,
      "reaction_energy": 4,
      "error": 2,
      "type": "[1,5] hydrogen shift"
    },
    {
      "product": "CC1=[N+](O)[CH-]C=CC1",
      "barrier": 215,
      "reaction_energy": 100,
      "error": 2,
      "type": "hydrogen shift"
    },
    {
      "product": "C=C1C=CCCN1O",
      "barrier": 302,
      "reaction_energy": -2,
      "error": 2,
      "type": "[1,5] hydrogen shift"
    },
    {
      "product": "C[C@]12C=CC[C@H]1N2O",
      "barrier": 307,
      "reaction_energy": 54,
      "error": 2
    }
  ]
}

---

{
  "reactant": "C/N=C1\\CC1=S.N#CC#COO",
  "reactions_kj_mol": [
    {
      "product": "CN(C(=C=O)C#N)C1=C(SO)C1",
      "barrier": 1,
      "reaction_energy": -395,
      "error": 4
    }
  ]
}

---

{
  "reactant": "CN1CSC(O)=C(S)N1",
  "reactions_kj_mol": [
    {
      "product": "C=NC.N=C(S)C(O)=S",
      "barrier": 108,
      "reaction_energy": -28,
      "error": 3,
      "type": "retro-[4+2] cycloaddition"
    },
    {
      "product": "CN1CSC(=O)C(=S)N1.[H][H]",
      "barrier": 246,
      "reaction_energy": 46,
      "error": 3,
      "type": "loss of hydrogen"
    },
    {
      "product": "CN(CS)NC(S)=C=O",
      "barrier": 259,
      "reaction_energy": 84,
      "error": 3
    },
    {
      "product": "C=NNC(C)(S)C(O)=S",
      "barrier": 291,
      "reaction_energy": -21,
      "error": 3
    }
  ]
}